Calculated barriers (gas phase, no zero-point energy; relative to separate molecules; closed-shell steps only; from a machine-learned potential)

reactant: C=[C:1]1C=C(C)[S:2][C:3](C)(CC)[O:4]1
product: C=[C:1]=CC(C)=[S:2].CC[C:3](C)=[O:4]
bonds: broken C1-O4, S2-C3
barrier: 211 ± 3 kJ/mol

reactant: C=C1O[C:3](CC)([CH3:4])[S:2]C(C)=[CH:1]1
product: C=C(O[C:3](CC)=[CH2:4])[CH2:1]C(C)=[S:2]
bonds: broken S2-C3, C4-H5; formed C1-H5
barrier: 258 ± 4 kJ/mol

reactant: C=C1OC(C)(CC)S[C:2]([CH3:3])=[CH:1]1
product: C=C1O[C@@](C)(CC)S[C@H:2]2[C@@H:1]1[CH2:3]2
bonds: broken C3-H4; formed C1-C3, C2-H4
barrier: 324 ± 9 kJ/mol

reactant: C=C1OC(C)(CC)S[C:2]([CH3:3])=[CH:1]1
product: C=C1O[C@](C)(CC)S[C@H:2]2[C@@H:1]1[CH2:3]2
bonds: broken C3-H4; formed C1-C3, C2-H4
barrier: 325 ± 9 kJ/mol

reactant: C=C1C=C([CH3:1])[S:2]C(C)(CC)O1
product: C=C1[CH-]C(=[CH2:1])[SH+:2]C(C)(CC)O1
bonds: broken C1-H3; formed S2-H3
barrier: 349 ± 3 kJ/mol

reactant: CC1=C[C:2](=[CH2:1])OC(C)(C[CH3:3])S1
product: CC1=C[C@@:2]2([CH3:1])O[C@](C)(C[CH2:3]2)S1
bonds: broken C3-H4; formed C1-H4, C2-C3
barrier: 396 ± 3 kJ/mol

* * *

reactant: CP(C)[CH3:3].FC/[CH:1]=C\C#[N:2]
product: CP(C)[CH2:3][CH:1](C=C=[NH:2])CF
bonds: broken C3-H4; formed C1-C3, N2-H4
barrier: 348 ± 3 kJ/mol